Easiest reactions found, calculated (gas phase, no zero-point energy; reactants and products apart; closed-shell steps only)

**CC(F)C1(N(C)C)CCC1**
- CCC/C(=C(/C)F)N(C)C: Ea = 292 ± 9 kJ/mol, ΔE = -16 ± 3 kJ/mol
- C=CC[C-](C(C)F)[NH+](C)C: Ea = 344 ± 3 kJ/mol, ΔE = +197 ± 3 kJ/mol
- CC/C=C(\C(C)F)N(C)C: Ea = 470 ± 3 kJ/mol, ΔE = -23 ± 3 kJ/mol

**C/C=C(\C(=O)OC#N)C(C)C**
- CC(C)C(=C=O)C(C)N=C=O: Ea = 89 ± 3 kJ/mol, ΔE = -40 ± 3 kJ/mol

**CPCC1CO1.N=C(CN)CF**
- CPC[C@H](CO)[C@H](F)C(=N)CN: Ea = 314 ± 9 kJ/mol, ΔE = -147 ± 4 kJ/mol

**CCS/C(Br)=N\O**
- C=C.ONC(=S)Br: Ea = 215 ± 2 kJ/mol, ΔE = +91 ± 2 kJ/mol
- CCO/N=C(\S)Br: Ea = 256 ± 2 kJ/mol, ΔE = +19 ± 2 kJ/mol
- CC.O=NC(=S)Br: Ea = 304 ± 9 kJ/mol, ΔE = +158 ± 2 kJ/mol
- CC=S.O/N=C\Br: Ea = 330 ± 9 kJ/mol, ΔE = +89 ± 2 kJ/mol
- CC=S.O/N=C/Br: Ea = 330 ± 9 kJ/mol, ΔE = +102 ± 2 kJ/mol